Isomers by computed energy, kcal/mol (gas phase, no zero-point energy; best shapes found; from a machine-learned potential, ±0.6 kcal/mol)

C/C(=C\Cl)C(C)C[SiH2]F  0.0
C[C@H]1C[SiH2][C@@](F)(Cl)[C@@H]1C  30.9
C[C@H]1C[SiH2][C@]1(C)[C@H](F)Cl  44.1
C/C(=C(/F)Cl)C(C)C[SiH3]  53.0
C[C@]1([C@H](F)Cl)C[C@H]1C[SiH3]  56.5

---

COCC1(C)CCCN1  0.0
C=NC(C)(CC)COC  12.8
CC[C@]1(C)NC[C@H]1OC  15.5

---

NC(=C=PC=O)CC=O  0.0
N=C=CP(C=O)C1CO1  18.7
NC#CP(C=O)C1CO1  28.6
NC1=C=P[C@H]([C@@H]2CO2)O1  32.5
N=C=C=P(=CO)C1CO1  60.5

---

CC(=O)SCF  0.0
CC(=S)OCF  8.4
C=C(O)SCF  18.7